Easiest reactions found, calculated (gas phase, electronic energies; relative to separate molecules; ±0.9 kcal/mol)

**O=C1C=C(c2cccs2)C(=O)O1.[SiH4]**

| product | barrier (kcal/mol) | reaction energy (kcal/mol) |
|---|---|---|
| O=C1C/C(=C2/SC=CC2[SiH3])C(=O)O1 | 34.9 | -12.9 |
| O=C1OC(=O)C([SiH3])/C1=C1\CC=CS1 | 38.2 | -12.4 |
| O=C1C=C(c2cccs2)C(O[SiH3])O1 | 41.4 | -31.1 |
| O=C/C(=C\C(=O)O[SiH3])c1cccs1 | 44.4 | -22.4 |
| O=C/C=C(\C(=O)O[SiH3])c1cccs1 | 45.1 | -21.3 |
| O=C1OC(O[SiH3])=CC1c1cccs1 | 71.5 | -22.8 |